Isomers, calculated energies in kJ/mol (electronic energies, gas phase; best shapes found; ±3 kJ/mol)

isomer,energy
COC1(C)OC(C)=NC1=O,0
C=C(OC)C(=O)NC(C)=O,11
C=C1NC(=O)C(C)(OC)O1,16
C=C1N=C(O)C(C)(OC)O1,54
C=C=NC(=O)C(C)(O)OC,147